Easiest reactions found, calculated (gas phase, no zero-point energy; reactants and products apart; ±0.6 kcal/mol)

Reactions of COC(=O)CC(=O)F.F
- COC(O)(F)CC(=O)F: barrier 35.0 kcal/mol; ΔE +3.1 kcal/mol
- COC(=O)CC(O)(F)F: barrier 38.5 kcal/mol; ΔE -5.4 kcal/mol
- CO.O=C(F)CC(=O)F: barrier 40.5 kcal/mol; ΔE +12.7 kcal/mol